Calculated barriers (gas phase, electronic energies; machine-learned potential, ±0.5 kcal/mol)

reaction, barrier (kcal/mol)
C/C=C/C=C(/N)S>>CC/C=C\C(N)=S  22.3
C/C=C/C=C(/N)S>>C/C=C/C=C(/[NH3+])[S-]  32.6
C/C=C/C=C(/N)S>>CC/C=C/C(N)=S  45.0
C/C=C/C=C(/N)S>>C/C=C/C=C=N.S  63.7
C/C=C/C=C(/N)S>>CC/C=C\C(=N)S  65.6